Calculated reactions, lowest barriers found (gas phase, electronic energies; products apart; closed-shell steps only)

Start: O=CCC(=S)OCc1ccncc1
→ C=C1C=CN=CC1SC(=O)CC=O: barrier 44 ± 1 kcal/mol; ΔE = 16 ± 1 kcal/mol
→ OC1C=C(OCc2ccncc2)S1: barrier 64 ± 1 kcal/mol; ΔE = 19 ± 1 kcal/mol
→ O=CCC=S.O=Cc1ccncc1: barrier 67 ± 1 kcal/mol; ΔE = 21 ± 1 kcal/mol
→ O=CC[C@H]1OC=C2C=CN=C[C@@H]2S1: barrier 68 ± 1 kcal/mol; ΔE = 23 ± 1 kcal/mol


Start: CCC(=C=S)C(C)O
→ CC=O.CCC#CS: barrier 41 ± 1 kcal/mol; ΔE = 28 ± 1 kcal/mol
→ CCC1=C(S)OC1C: barrier 57 ± 1 kcal/mol; ΔE = 10 ± 1 kcal/mol
→ C=C.CC(O)C#CS: barrier 61 ± 1 kcal/mol; ΔE = 43 ± 1 kcal/mol
→ CC=O.CCC=C=S: barrier 64 ± 1 kcal/mol; ΔE = 16 ± 1 kcal/mol
→ CC/C(=C\O)C(C)=S: barrier 71 ± 1 kcal/mol; ΔE = -11 ± 1 kcal/mol
→ CC[C@H]1C(=S)O[C@@H]1C: barrier 72 ± 1 kcal/mol; ΔE = -11 ± 1 kcal/mol
→ CC[C@H]1C(=S)O[C@H]1C: barrier 73 ± 1 kcal/mol; ΔE = -10 ± 1 kcal/mol
→ C.CCC(=C=S)C=O: barrier 88 ± 1 kcal/mol; ΔE = 6 ± 1 kcal/mol


Start: C=C(N)[BH-](CN)[SH+]NCON
→ C=C(N)[BH-](C=N)[SH+]NCO.N: barrier 68 ± 2 kcal/mol; ΔE = -23 ± 1 kcal/mol


Start: COC(=S)CBr
→ CSC(=O)CBr: barrier 51 ± 1 kcal/mol; ΔE = -13 ± 1 kcal/mol
→ COC1(Br)CS1: barrier 53 ± 1 kcal/mol; ΔE = 14 ± 1 kcal/mol
→ C=C(OC)SBr: barrier 53 ± 2 kcal/mol; ΔE = 14 ± 1 kcal/mol
→ CO/C(S)=C\Br: barrier 59 ± 1 kcal/mol; ΔE = 18 ± 1 kcal/mol
→ CO.S=C=CBr: barrier 78 ± 1 kcal/mol; ΔE = 39 ± 1 kcal/mol
→ C=O.S=CCBr: barrier 79 ± 1 kcal/mol; ΔE = 27 ± 1 kcal/mol
→ COCC(=S)Br: barrier 80 ± 1 kcal/mol; ΔE = 15 ± 1 kcal/mol


Start: OC1(C=S)N=C=CN1
→ N#C/C=[NH+]\C(O)=C/[S-]: barrier 4 ± 2 kcal/mol; ΔE = -53 ± 2 kcal/mol
→ N#CC1NC(O)=CS1: barrier 7 ± 2 kcal/mol; ΔE = -68 ± 2 kcal/mol
→ N=CC#[N+]/C(O)=C/[S-]: barrier 9 ± 2 kcal/mol; ΔE = -25 ± 2 kcal/mol
→ N=Cc1nc(O)cs1: barrier 11 ± 2 kcal/mol; ΔE = -87 ± 2 kcal/mol


Start: C=CN(C)C/C(CC)=N\P
→ C=C(CC)N(P)C/C=N/C: barrier 51 ± 1 kcal/mol; ΔE = 1 ± 1 kcal/mol